Calculated reactions, lowest barriers found (gas phase, electronic energies; products in contact; closed-shell steps only; ±4 kJ/mol)

Reactions of COC([O-])(F)/C=C/c1ccc(N)cc1
  CF.Nc1ccc(/C=C/C(=O)[O-])cc1   activation energy 240 kJ/mol   ΔE = -61 kJ/mol  (loss of fluoromethane)